Loss of acetone, calculated (gas phase, no zero-point energy; products apart; closed-shell steps only; ±0.7 kcal/mol)

reaction energy, barrier in kcal/mol
CC(S)=C=C(Cl)C(C)(C)O → CC(C)=O.CC(S)C#CCl: +23.2, 53.2
C=C(C)OC(CF)C(=C)C → C=C(C)/C=C\F.CC(C)=O: +1.8, 53.5
C=C(CC)SC(C)(C)OC → CC(C)=O.CCC(=S)CC: -4.6, 80.2
CC(S)=C=C(Cl)C(C)(C)O → CC(C)=O.CC(S)=C=CCl: +14.3, 81.5